Loss of hydrogen cyanide: 6 computed examples (gas phase, electronic energies; products apart; closed-shell steps only; machine-learned potential)

barrier, reaction energy in kcal/mol
BC(=C=C(C)C(S)C=N)CF → B/C(=C/C(C)=C/S)CF.C#N: 39.8 ± 0.8, -3.6 ± 0.8
CCCC[C@@H](C=N)[C@@H](C)[SiH3] → C#N.CCCCCC(C)[SiH3]: 100.1 ± 2.1, +7.8 ± 0.7
C[C@@]12CC[C@@H]1[C@@H]2C=N → C#N.CC1=CCCC1: 47.4 ± 0.6, -19.7 ± 0.6
N#CC1C=NCN1 → C#N.c1c[nH]cn1: 45.8 ± 0.5, -4.2 ± 0.5
C=C=C(CCC)N=C → C#N.CC#CCCC: 42.9 ± 0.6, -0.7 ± 0.6
CC(=O)CC1C=N1 → C#N.C=CC(C)=O: 62.6 ± 0.5, -14.8 ± 0.5